Calculated reactions, lowest barriers found (electronic energies, gas phase; products apart; closed-shell steps only)

O=C=C=C1SC1S

| product | reaction energy (kJ/mol) | barrier (kJ/mol) |
|---|---|---|
| O=C=CC(=S)C=S | -118 ± 2 | 60 ± 2 |
| O=C=C1C(=S)C1S | 12 ± 2 | 82 ± 3 |
| O=C=C=C(S)C=S | -23 ± 2 | 156 ± 2 |
| O=C1C#CC(S)S1 | 119 ± 2 | 196 ± 2 |
| O=C=C=CC(=S)S | -45 ± 2 | 221 ± 2 |

* * *

CC(C)(Cl)N=C=O

| product | reaction energy (kJ/mol) | barrier (kJ/mol) |
|---|---|---|
| CC(C)=NC(=O)Cl | 27 ± 2 | 150 ± 2 |
| C=C(C)Cl.N#CO | 184 ± 2 | 257 ± 2 |
| CC(CCl)N=C=O | 11 ± 2 | 281 ± 2 |
| C=C(C)Cl.N=C=O | 81 ± 2 | 287 ± 2 |
| CC(=O)/N=C(\C)Cl | 39 ± 2 | 367 ± 2 |

* * *

CC1ONCCS1

| product | reaction energy (kJ/mol) | barrier (kJ/mol) |
|---|---|---|
| CC1SCC[NH+]1[O-] | 51 ± 2 | 219 ± 9 |
| CC(=O)SCCN | -184 ± 2 | 235 ± 9 |
| CC(O)SCC=N | -116 ± 2 | 290 ± 9 |
| C[C@@H]1O[C@@H](N)CS1 | -167 ± 2 | 325 ± 2 |
| C=CNOC(C)S | 61 ± 2 | 327 ± 9 |
| C1CSCCON1 | 16 ± 2 | 437 ± 2 |

* * *

C[C@@]1(Cl)CN2C[C@@H]1O2

| product | reaction energy (kJ/mol) | barrier (kJ/mol) |
|---|---|---|
| C=NCC(C)(Cl)C=O | -183 ± 2 | 124 ± 9 |
| C=C1CN2CC1O2.Cl | 90 ± 2 | 253 ± 2 |